Computed reactions and their energies (electronic energies, gas phase; reactants and products apart; closed-shell steps only)

From CC(C)CC(CN)C1CC1
- C/C=C/C(CN)CC(C)C: reaction energy -34 ± 3 kJ/mol

From C=Cc1ccc(Cl)cc1.O
- CC(O)c1ccc(Cl)cc1: reaction energy -53 ± 3 kJ/mol  (addition)
- OCCc1ccc(Cl)cc1: reaction energy -45 ± 3 kJ/mol  (addition)
- C/C=C1/C=CC(Cl)=CC1O: reaction energy 71 ± 3 kJ/mol  (addition)
- OC/C=C1/C=CC(Cl)=CC1: reaction energy 88 ± 3 kJ/mol  (addition)
- C=CC1=CC=C(Cl)C(O)C1: reaction energy 73 ± 3 kJ/mol  (addition)
- C=C[C@H]1C=CC(Cl)=C[C@@H]1O: reaction energy 102 ± 3 kJ/mol  (addition)
- C=CC1=CCC(O)(Cl)C=C1: reaction energy 69 ± 3 kJ/mol  (addition)

From CSC(CN)CCC#N
- C=C(CCC#N)SC.N: reaction energy 51 ± 3 kJ/mol  (loss of ammonia)
- CS.N#CC/C=C/CN: reaction energy 105 ± 3 kJ/mol  (loss of methanethiol)
- C=N.C[SH+][CH-]CCC#N: reaction energy 337 ± 3 kJ/mol
- CSCC(N)CCC#N: reaction energy -6 ± 3 kJ/mol
- CSC1(CN)CC[C]N1: reaction energy 147 ± 3 kJ/mol
- CSC(CN)CC=C=N: reaction energy 119 ± 3 kJ/mol

From C=CB(O)O.N
- NCCB(O)O: reaction energy -80 ± 2 kJ/mol  (addition)
- C=C.NB(O)O: reaction energy -73 ± 2 kJ/mol
- CC(N)B(O)O: reaction energy -66 ± 2 kJ/mol  (addition)

From OB(O)/C=C/C1CCC1
- OB(O)[C@@H]1[C@H]2CCC[C@H]21: reaction energy -50 ± 3 kJ/mol

From C=Cc1ccc(C)cc1.P
- C/C=C1/C=CC(C)=CC1P: reaction energy 14 ± 3 kJ/mol  (addition)
- Cc1ccc(CCP)cc1: reaction energy -97 ± 3 kJ/mol  (addition)
- C=CC1=CC=C(C)CC1P: reaction energy 20 ± 3 kJ/mol  (addition)

From CCC1(Cl)CCC(C)=C=N1
- CC[C@]1(Cl)CC[C@]1(C)C#N: reaction energy -149 ± 3 kJ/mol  ([1,3] shift of a group)
- CCC1=CCC(C)=C=N1.Cl: reaction energy 86 ± 3 kJ/mol  (loss of hydrogen chloride)
- C/C=C1/CCC(C)=C=N1.Cl: reaction energy 78 ± 3 kJ/mol  (loss of hydrogen chloride)
- C=C.CC#C/N=C(\Cl)CC: reaction energy 90 ± 3 kJ/mol  (retro-[4+2] cycloaddition)
- [C-]#[N+]C(Cl)(CC)CCC=C: reaction energy -42 ± 3 kJ/mol

From C=CB(O)O.C=CC=C
- OB(O)C1CC=CCC1: reaction energy -174 ± 3 kJ/mol  ([4+2] cycloaddition)
- C=C=CCC(C)B(O)O: reaction energy -27 ± 3 kJ/mol  (addition)
- C=CCC(C=C)B(O)O: reaction energy -72 ± 3 kJ/mol
- C=CCCOB(O)C=C: reaction energy -39 ± 3 kJ/mol  (addition)

From C=CCC=C.CS
- C=CCC(C)SC: reaction energy -104 ± 2 kJ/mol  (addition)
- C=CCCCSC: reaction energy -97 ± 2 kJ/mol  (addition)
- C[C@H]1C[C@H]1CCS: reaction energy -81 ± 2 kJ/mol
- C=CCC(C)CS: reaction energy -108 ± 2 kJ/mol  (addition)

From CCCO/N=C(\F)S
- CCCON=C=S.F: reaction energy 35 ± 2 kJ/mol  (loss of hydrogen fluoride)

From C=Cc1ccco1.c1ccncc1
- C1=C[C@H]2C[C@@H](c3ccco3)[C@@H]1C=N2: reaction energy -10 ± 4 kJ/mol  ([4+2] cycloaddition)
- C=C[C@]12OC=C[C@H]1[C@H]1C=C[C@@H]2N=C1: reaction energy 57 ± 4 kJ/mol  ([4+2] cycloaddition)
- C=C[C@]12C=C[C@H](O1)[C@@H]1N=CC=C[C@@H]12: reaction energy 93 ± 4 kJ/mol  ([4+2] cycloaddition)
- C1=C[C@H]2[C@@H](C=N1)CC=C1OC=C[C@@H]12: reaction energy 36 ± 4 kJ/mol  ([4+2] cycloaddition)
- C1=C[C@H]2CC=C3OC=C[C@@H]3[C@H]2N=C1: reaction energy 35 ± 4 kJ/mol  ([4+2] cycloaddition)
- C1=CO/C(=C/Cc2ccncc2)C1: reaction energy -26 ± 4 kJ/mol  (addition)
- C1=CO/C(=C/Cc2cccnc2)C1: reaction energy -25 ± 4 kJ/mol  (addition)
- C/C=C1/OC=CC1c1ccccn1: reaction energy -40 ± 4 kJ/mol  (addition)
- C=CC1(c2cccnc2)C=CCO1: reaction energy 5 ± 4 kJ/mol  (addition)
- C=C(c1ccco1)C1C=CCC=N1: reaction energy 39 ± 4 kJ/mol  (addition)

From C=C[Si](C)(C)C.Nc1ccccc1
- C[Si](C)(C)CCC1C=CC=CC1=N: reaction energy 9 ± 4 kJ/mol  (addition)
- C[Si](C)(C)/C=C/[C@@H]1C=C[C@@H](N)C=C1: reaction energy 60 ± 4 kJ/mol  (addition)